Computed activation energies (gas phase, no zero-point energy; relative to separate molecules; closed-shell steps only; machine-learned potential)

Reactant: C=[N+](C)[O-].CC(N)Cl
Product: CC=N.CN(O)CCl
Barrier: 15 ± 2 kJ/mol

Reactant: C=[N+](C)[O-].CC(N)Cl
Product: C=[N+](C)[O-].CC=N.Cl
Barrier: 127 ± 2 kJ/mol

Reactant: C=[N+](C)[O-].CC(N)Cl
Product: CN(O)CC(C)(N)Cl
Barrier: 197 ± 2 kJ/mol

Reactant: C=[N+](C)[O-].CC(N)Cl
Product: C=NC.CC(Cl)[NH2+][O-]
Barrier: 237 ± 3 kJ/mol

---

Reactant: NCCC(Cl)c1ccc(Cl)cc1
Product: Cl.NC/C=C/c1ccc(Cl)cc1
Barrier: 219 ± 4 kJ/mol

Reactant: NCCC(Cl)c1ccc(Cl)cc1
Product: C=N.CC(Cl)c1ccc(Cl)cc1
Barrier: 452 ± 4 kJ/mol

---

Reactant: N=C(O)OC(=S)S
Product: NC(=O)O.S=C=S
Barrier: 49 ± 2 kJ/mol

Reactant: N=C(O)OC(=S)S
Product: N#CO.O=C(S)S
Barrier: 127 ± 2 kJ/mol

Reactant: N=C(O)OC(=S)S
Product: NC(=O)OC(=S)S
Barrier: 149 ± 2 kJ/mol

Reactant: N=C(O)OC(=S)S
Product: N=C(O)O.S=C=S
Barrier: 163 ± 2 kJ/mol

---

Reactant: CSCCCl
Product: C=CSC.Cl
Barrier: 258 ± 2 kJ/mol

Reactant: CSCCCl
Product: [CH2-]C[S+](C)Cl
Barrier: 290 ± 9 kJ/mol

Reactant: CSCCCl
Product: C=CCl.CS
Barrier: 313 ± 2 kJ/mol

Reactant: CSCCCl
Product: C.S/C=C/Cl
Barrier: 366 ± 8 kJ/mol

Reactant: CSCCCl
Product: C.S/C=C\Cl
Barrier: 375 ± 9 kJ/mol

Reactant: CSCCCl
Product: CCSCCl
Barrier: 376 ± 2 kJ/mol

Reactant: CSCCCl
Product: C1CSC1.Cl
Barrier: 377 ± 2 kJ/mol

---

Reactant: C[C@H](Cl)[C@@H]1CO1.FB(F)F
Product: C=[O+][C@H]([C@H](C)Cl)[B-](F)(F)F
Barrier: 217 ± 3 kJ/mol

---

Reactant: CC(S)Cl
Product: CC=S.Cl
Barrier: 176 ± 1 kJ/mol

Reactant: CC(S)Cl
Product: C=CS.Cl
Barrier: 207 ± 1 kJ/mol

Reactant: CC(S)Cl
Product: C=CCl.S
Barrier: 304 ± 8 kJ/mol

Reactant: CC(S)Cl
Product: CC(=S)Cl.[H][H]
Barrier: 361 ± 1 kJ/mol

Reactant: CC(S)Cl
Product: SCCCl
Barrier: 419 ± 1 kJ/mol